Lowest calculated barriers found (gas phase, electronic energies; reactants and products apart; closed-shell steps only)

From C/N=N/C(=O)Cl.CSC(=O)CCl
- C=NN(C(=O)Cl)C(O)(CCl)SC: barrier 31.6 ± 0.8 kcal/mol, ΔE = -5.9 ± 0.8 kcal/mol  (addition)
- CSC(=O)C(Cl)N(C)/N=C(\O)Cl: barrier 49.7 ± 0.8 kcal/mol, ΔE = -14.8 ± 0.8 kcal/mol  (addition)
From C=C(S)C(O)P.CN1C=C1SN
- C=C(S[C@]1(SN)CN1C)[C@H](O)P: barrier 9.2 ± 0.8 kcal/mol, ΔE = -58.8 ± 0.8 kcal/mol  (addition)
From C#CC1=CC1CC
- C=C=C=C/C=C/C: barrier 41.8 ± 0.3 kcal/mol, ΔE = -28.2 ± 0.3 kcal/mol
- C=C=C1C=C1CC: barrier 81.2 ± 0.3 kcal/mol, ΔE = 3.2 ± 0.3 kcal/mol  ([1,5] hydrogen shift)
From CCBN=C(C)CC#CO
- CCB/N=C(/C)CC=C=O: barrier 62.9 ± 0.7 kcal/mol, ΔE = -29.9 ± 0.7 kcal/mol
- C=C=C=O.CC=NBCC: barrier 88.3 ± 0.7 kcal/mol, ΔE = 15.0 ± 0.7 kcal/mol